Loss of hydrogen sulfide, calculated (gas phase, electronic energies; products apart; closed-shell steps only; from a machine-learned potential)

reaction energy, barrier in kJ/mol
- CC1=NCCC1(S)S → CC1=NCCC1=S.S: 53 ± 2, 189 ± 2
- C/C=C/O[C@H](CN)[C@@](C)(O)S → C=C(O)C(CN)O/C=C/C.S: 80 ± 3, 198 ± 3
- CC1=NCCC1(S)S → CC1=C(S)CC=N1.S: 70 ± 2, 207 ± 2
- C[C@H]1NO[C@@]1(CP)[C@@H](O)S → C[C@H]1NO[C@]1(C=O)CP.S: 62 ± 3, 213 ± 3
- C/N=C/[C@]1(Cl)[C@@H](C)C[C@@H]1S → C/N=C/[C@@]1(Cl)C=C[C@@H]1C.S: 115 ± 3, 326 ± 9
- FC(F)(F)CO[SiH2]S → FC(F)(F)C1O[SiH2]1.S: 251 ± 2, 340 ± 2